Computed reactions and their energies (gas phase, no zero-point energy; products apart; closed-shell steps only; from a machine-learned potential, ±0.8 kcal/mol)

{"reactant": "CCC(C)(CC(=O)F)C(C)C", "reactions_kcal_mol": [{"product": "CCC(C)(C=C=O)C(C)C.F", "reaction_energy": 30, "type": "loss of hydrogen fluoride"}, {"product": "CC[C@]1(C)CC(=O)C[C@H]1C.F", "reaction_energy": 6, "type": "loss of hydrogen fluoride"}, {"product": "C=C(CC)C(C)C.C=C(O)F", "reaction_energy": 45}, {"product": "CCC(C)(CF)C(C)C.[C-]#[O+]", "reaction_energy": 20, "type": "loss of carbon monoxide"}]}